Calculated reactions (gas phase, no zero-point energy; relative to separate molecules; machine-learned potential, ±0.9 kcal/mol)

CN(CN=N)[OH:1].CN1O/[C:2]1=[N:3]\N → CN(CN=N)[O:1][C:2]1([NH:3]N)ON1C (addition): broken O1–H4; formed O1–C2, H4–N3; barrier 39.5 kcal/mol   reaction energy -21.2 kcal/mol